Isomers, calculated energies in kJ/mol (gas phase, no zero-point energy; best shapes found; machine-learned potential)

| isomer | energy |
|---|---|
| CO/N=C(\F)CC#CF | 0 |
| CO/N=C1/CC1=C(F)F | 1 ± 3 |
| CON/C(F)=C/C#CF | 43 ± 3 |

---

| isomer | energy |
|---|---|
| C[C@H]1CCP[C@@H](C)C1 | 0 |
| C/C=P/CCC(C)C | 88 ± 2 |
| C=PC(C)CC(C)C | 93 ± 2 |

---

| isomer | energy |
|---|---|
| NC(=O)C1=CCCOS1 | 0 |
| NC(=O)C(=S)C1CCO1 | 53 ± 3 |
| N=C(O)C(=S)C1CCO1 | 109 ± 3 |
| N=C1O[C@]1(S)[C@H]1CCO1 | 211 ± 3 |

---

| isomer | energy |
|---|---|
| C=C1C(=C)[C@@H](C)N(O)[C@H]1[SiH3] | 0 |
| C=C(C[SiH3])C(=C)C(C)N=O | 63 ± 3 |
| C=C(CC)C(=C)C([SiH3])N=O | 70 ± 3 |

---

| isomer | energy |
|---|---|
| C[C@@H]1[C@H](N)[C@](C)(Cl)[C@H]1Br | 0 |
| C=C[C@H](Br)[C@@](C)(Cl)CN | 15 ± 3 |
| C=C[C@@H](CN)[C@](C)(Cl)Br | 32 ± 3 |

---

| isomer | energy |
|---|---|
| CCCC(=O)C(C)(C)Cl | 0 |
| CC/C=C(\O)C(C)(C)Cl | 40 ± 3 |
| CC[C@H]1O[C@H]1C(C)(C)Cl | 112 ± 3 |

---

| isomer | energy |
|---|---|
| C=C1C[C@H](OBr)N[C@@H]1C | 0 |
| C[C@H]1N(Br)[C@]1(C)CC=O | 14 ± 3 |
| C[C@H]1N2[C@@H](OBr)C[C@]12C | 117 ± 3 |

---

| isomer | energy |
|---|---|
| C[C@]12C[C@H]1OCO2 | 0 |
| OCOC=C1CC1 | 60 ± 1 |
| C=C1CC1OCO | 81 ± 1 |

---

| isomer | energy |
|---|---|
| C=C(F)C(=C)C=C=CC | 0 |
| CC#C/C=C1/CC1(C)F | 74 ± 3 |
| CC(F)=C=CC1=C(C)C1 | 127 ± 3 |

---

| isomer | energy |
|---|---|
| CP1CSCCC1N | 0 |
| C=CC(N)CP(C)S | 28 ± 2 |
| C=CC(N)P(S)CC | 36 ± 2 |
| C=CC(N)P(C)CS | 85 ± 2 |
| C=CC(N)[PH]1(C)CS1 | 169 ± 2 |